Calculated start, saddle point and product (gas phase, electronic energies; from a machine-learned potential, ±0.5 kcal/mol)

C=C(C)[C@@H]1[C@@H]2[C@@H](CC(C)=O)[C@H]12 → CC(=O)CC1=CC1C=C(C)C

Reactant (Å):
C 0.08 0.11 -0.80
C -0.60 -0.04 0.52
C 0.52 -0.96 0.17
C 1.50 0.04 -0.35
C -2.01 -0.59 0.60
C -2.35 -1.51 -0.56
C -3.16 -0.92 -1.68
O -1.97 -2.66 -0.58
C 2.13 1.08 0.52
C 3.25 0.59 1.38
C 1.71 2.34 0.52
H -0.31 -0.07 -1.79
H -0.41 0.73 1.26
H 0.47 -2.02 0.01
H 2.19 -0.38 -1.08
H -2.12 -1.17 1.52
H -2.72 0.24 0.63
H -3.20 -1.61 -2.52
H -2.74 0.04 -1.99
H -4.17 -0.72 -1.32
H 3.67 1.40 1.99
H 2.90 -0.20 2.05
H 4.05 0.17 0.77
H 2.17 3.09 1.15
H 0.89 2.65 -0.12

Transition state (Å), 52.5 kcal/mol above it:
C 0.52 -0.49 -0.88
C -0.38 -0.51 0.37
C 0.45 -1.57 0.11
C 1.87 -0.00 -0.53
C -1.88 -0.43 0.46
C -2.53 -1.20 -0.68
C -3.38 -0.40 -1.64
O -2.36 -2.39 -0.81
C 2.08 0.92 0.47
C 3.39 1.00 1.20
C 0.95 1.61 0.97
H 0.13 -0.58 -1.89
H 0.09 0.41 1.11
H 0.75 -2.57 0.33
H 2.71 -0.56 -0.92
H -2.21 -0.89 1.40
H -2.19 0.61 0.46
H -3.78 -1.04 -2.41
H -2.77 0.39 -2.09
H -4.18 0.10 -1.09
H 3.73 2.02 1.31
H 3.31 0.56 2.20
H 4.16 0.44 0.66
H 1.05 2.16 1.90
H 0.24 2.03 0.27

Product (Å), at 6.7 kcal/mol:
C 0.77 -1.43 -0.38
C -0.51 -1.63 0.39
C 0.51 -2.27 0.85
C 1.58 -0.18 -0.38
C -1.94 -1.23 0.47
C -2.54 -1.03 -0.92
C -2.04 0.16 -1.69
O -3.39 -1.78 -1.34
C 1.51 0.91 0.39
C 2.44 2.07 0.15
C 0.55 1.14 1.52
H 0.86 -1.96 -1.32
H 0.05 0.24 1.85
H 0.96 -2.92 1.58
H 2.34 -0.17 -1.16
H -2.51 -1.99 1.00
H -2.01 -0.28 1.01
H -2.49 0.17 -2.68
H -0.96 0.14 -1.77
H -2.31 1.07 -1.16
H 1.87 2.99 -0.02
H 3.07 2.25 1.03
H 3.09 1.90 -0.71
H 1.07 1.56 2.38
H -0.21 1.87 1.23

Changing bonds at start, saddle and product (Å; atoms numbered as listed): C2–H13 1.09, 1.27, 2.43; C3–C4 1.50, 2.21, 2.66; C11–H13 2.76, 1.48, 1.08